Lowest calculated barriers found (electronic energies, gas phase; from a machine-learned potential, ±0.6 kcal/mol)

Reactions of FC#CC#CC1BC1
- BC(=C)C#CC#CF: barrier 32.8 kcal/mol, energy change -13.8 kcal/mol
- B/C=C\C#CC#CF: barrier 37.4 kcal/mol, energy change -13.3 kcal/mol